Loss of hydrogen fluoride, calculated barrier and reaction energy (gas phase, electronic energies; products apart; closed-shell steps only; ±0.6 kcal/mol)

barrier, reaction energy in kcal/mol
FC/C=N/C=S>>C=C=NC=S.F  82  18
CC(F)CCC[SiH3]>>C/C=C/CC[SiH3].F  61  15
C/C=C\C(C)(F)/C=C/P>>C/C=C\C(C)=C=CP.F  65  21
C=C(CC)C(C)F>>C=CC(=C)CC.F  58  12
C=C(O)C(C)(F)N(C)C>>C=C(O)C(=C)N(C)C.F  41  16
CC1(F)CCC[SiH2]C1>>CC1=CCC[SiH2]C1.F  58  18
C=CC(F)(/C=N\O)CC>>C=C=C(/C=N\O)CC.F  70  20
C[C@H]1CC[C@@H](F)O1>>C1C[C@@H]2C[C@H]1O2.F  83  36
C=C(CCCC)N[SiH2]C(O)F>>C=C(CCCC)N[SiH2]C=O.F  46  11
CCOC(=O)C(C)(F)S>>C=C(S)C(=O)OCC.F  56  11
CCC(C)C(F)(Cl)Cl>>CCC(C)=C(Cl)Cl.F  69  13